Computed reactions and their energies (gas phase, electronic energies; reactants and products apart; ±0.6 kcal/mol)

reaction, reaction energy (kcal/mol)
CBC.O=S(=O)(Cl)CBr>>CB(C)O[SH](=O)(Cl)CBr,-4.7
CO/C(S)=C/C#C[SiH2]O>>COC(=S)C=C=C[SiH2]O,-10.1
CO/C(S)=C/C#C[SiH2]O>>CO.O[SiH2]C#CC=C=S,23.0
CO/C(S)=C/C#C[SiH2]O>>COC(=S)CC#C[SiH2]O,-9.3